Calculated reactions (gas phase, no zero-point energy; reactants and products apart; closed-shell steps only; ±0.6 kcal/mol)

reactant: C=CP([OH:1])[B:2](C)C=C=CC
product: C=CP1[OH+:1][B-:2]1(C)C=C=CC
bonds: formed O1–B2
reaction energy: 11 kcal/mol
barrier: 12 kcal/mol

reactant: CC=C=CB(C)P([CH:2]=[CH2:1])[OH:3]
product: CC=C=CB(C)P1[CH:2]([CH3:1])[O:3]1
bonds: broken O3–H4; formed C1–H4, C2–O3
reaction energy: 13 kcal/mol
barrier: 74 kcal/mol

reactant: C#CC(=[O:1])[O:2][CH2:3][CH:4](C)N
product: C#CC([OH:1])=[O:2].C[C:4](N)=[CH2:3]
bonds: broken O2–C3, C4–H5; formed O1–H5
reaction energy: 10 kcal/mol
barrier: 55 kcal/mol

reactant: CC(N)[CH2:4][O:3][C:2](=O)C#[CH:1]
product: CC(N)[CH:4]=[O:3].O=[C:2]=C=[CH2:1]
bonds: broken C2–O3, C4–H5; formed C1–H5
reaction energy: 28 kcal/mol
barrier: 55 kcal/mol

reactant: C#CC(=O)O[CH2:1]C(C)[NH2:2]
product: C#CC(=O)O[CH-:1]C(C)[NH3+:2]
bonds: broken C1–H3; formed N2–H3
reaction energy: 57 kcal/mol
barrier: 70 kcal/mol

reactant: NC(COC(=O)[C:2]#[CH:1])[CH3:3]
product: NC1COC(=O)[CH:2]=[CH:1][CH2:3]1
bonds: broken C3–H4; formed C1–C3, C2–H4
reaction energy: -30 kcal/mol
barrier: 87 kcal/mol

reactant: C[BH2:3].[SiH3]C1CC[CH:1]=[CH:2]1
product: C[BH:3][C@@H:1]1CC[C@H]([SiH3])[CH2:2]1
bonds: broken B3–H4; formed C1–B3, C2–H4
reaction energy: -30 kcal/mol
barrier: -7 kcal/mol

reactant: C[BH2:3].[SiH3]C1CC[CH:1]=[CH:2]1
product: C[BH:3][C@@H:2]1[C@@H]([SiH3])CC[CH2:1]1
bonds: broken B3–H4; formed C1–H4, C2–B3
reaction energy: -31 kcal/mol
barrier: -7 kcal/mol

reactant: [CH3:2][BH2:3].[SiH3]C1CCC=[CH:1]1
product: [CH4:2].[SiH3]C1CCC=[C:1]1[BH2:3]
bonds: broken C1–H4, C2–B3; formed C1–B3, H4–C2
reaction energy: -9 kcal/mol
barrier: 27 kcal/mol

reactant: [CH3:2][BH2:3].[SiH3]C1C=C[CH2:1]C1
product: [CH4:2].[SiH3][C@@H]1C=C[C@@H:1]([BH2:3])C1
bonds: broken C1–H4, C2–B3; formed C1–B3, H4–C2
reaction energy: -2 kcal/mol
barrier: 31 kcal/mol

reactant: B[CH3:2].C1=CC([SiH3:1])CC1
product: B[CH2:2][SiH2:1]C1C=CCC1.[H:3][H:4]
bonds: broken Si1–H3, C2–H4; formed Si1–C2, H3–H4
reaction energy: 0 kcal/mol
barrier: 72 kcal/mol